Loss of hydrogen chloride, calculated (gas phase, no zero-point energy; products apart; closed-shell steps only; from a machine-learned potential, ±0.6 kcal/mol)

(reaction energy; kcal/mol)
CN[C@]1(Cl)C[C@]1(C)N>>C/N=C1\CC1(C)N.Cl  28.0
C=C1N[C@H](Cl)[C@@]1(S)[C@H](O)S>>C=C1N=C[C@@]1(S)[C@H](O)S.Cl  19.1
COC1(Cl)CCNC1>>COC1=CNCC1.Cl  19.0
CC(C)(Cl)OCBr>>C=C(C)OCBr.Cl  21.9
C[C@H]1P[C@@H](Cl)C1=C=S>>CC1P=CC1=C=S.Cl  10.3
C/C(S)=C(/C)[SiH2][SiH2]C(C)Cl>>C=C[SiH2][SiH2]/C(C)=C(\C)S.Cl  19.0
C[C@]1(Cl)CCCC[C@@H]1O>>CC1=C(O)CCCC1.Cl  17.8
C=C1CC[C@H](C)[C@@H](Cl)[C@@H]1CC>>C=C1CCC(C)=CC1CC.Cl  16.9
C[C@]1(Cl)CCCC[C@@H]1O>>CC1=CCCCC1O.Cl  21.3
C[C@H](CCl)[C@]1(C)CCCC1=O>>C=C(C)C1(C)CCCC1=O.Cl  17.2